Partners for FCc1ccc(Cl)cc1: lowest calculated barriers found (gas phase, no zero-point energy; relative to separate molecules; ±0.9 kcal/mol)

| partner | products | barrier (kcal/mol) | reaction energy (kcal/mol) |
|---|---|---|---|
| ozone | FC[C@]12C=CC(Cl)=C[C@H]1OOO2 | 12 | -24 |
| phosphaethene | FCC1=C[C@H]2PC[C@@H]1C=C2Cl | 17 | -10 |
| diazomethane | FCC1=CC=C(Cl)[C@H]2N=NC[C@@H]12 | 22 | -6 |
| cyclopentadiene | FCC1=CC=C(Cl)[C@H]2[C@@H]1[C@H]1C=C[C@@H]2C1 | 30 | 0 |
| isoprene | C=C[C@]1(C)C[C@@]2(CF)C=C[C@]1(Cl)C=C2 | 35 | 5 |
| hydroxyborane | OB[C@H]1C=C(Cl)C=C[C@@H]1CF | 35 | 0 |
| 1-methoxybutadiene | CO[C@H]1C=CC[C@H]2C(CF)=CC=C(Cl)[C@H]21 | 39 | -4 |
| imidazole | FCC1=C[C@H]2C(Cl)=C[C@@H]1[C@@H]1NC=N[C@@H]12 | 42 | 16 |
| dimethylborane | CB(C)[C@@]1(Cl)C=C[C@H](CF)C=C1 | 42 | -2 |
| pyrrole | FCC1=C[C@H]2C(Cl)=C[C@@H]1[C@H]1NC=C[C@H]12 | 42 | 19 |